Calculated reaction energies (electronic energies, gas phase; products apart; ±0.03 eV)

reaction, reaction energy (eV)
C[C@@]1(F)C[C@](N)(S)OCS1>>C[C@@]1(F)C[C@]([NH3+])([S-])OCS1  0.92
C[C@@]1(F)C[C@](N)(S)OCS1>>CC1(F)CC(=S)OCS1.N  0.49
C[C@@]1(F)C[C@](N)(S)OCS1>>CC(F)(CC(N)=S)SCO  -0.22